Easiest reactions found, calculated (gas phase, electronic energies; reactants and products apart; closed-shell steps only)

Reactions of CC(C)OC(C)(C)O
* CC(C)=O.CC(C)O, barrier 182 ± 1 kJ/mol, ΔE 41 ± 1 kJ/mol  (loss of acetone)
* C=C(C)OC(C)C.O, barrier 266 ± 1 kJ/mol, ΔE 86 ± 1 kJ/mol  (loss of water)
* C=C(C)O.CC(C)O, barrier 277 ± 1 kJ/mol, ΔE 87 ± 1 kJ/mol
* C=CC.CC(C)(O)O, barrier 299 ± 1 kJ/mol, ΔE 68 ± 1 kJ/mol  (loss of propene)
* C.CC(=O)OC(C)C, barrier 326 ± 1 kJ/mol, ΔE -24 ± 1 kJ/mol  (loss of methane)

Reactions of CBOCCC.NC1COOS1
* CCCOB(C)OOCC(N)S, barrier 151 ± 4 kJ/mol, ΔE -242 ± 4 kJ/mol

Reactions of CCC#CCN.COCCN=N
* C.COCC/N=N\CC#CCN, barrier 365 ± 9 kJ/mol, ΔE 35 ± 4 kJ/mol
* C#CCN.CC/N=N/CCOC, barrier 438 ± 4 kJ/mol, ΔE 10 ± 4 kJ/mol

Reactions of CSC(O)(C(=O)F)C(N)(N)S
* CS[C@@](O)(C(=O)F)[C@@](N)([NH3+])[S-], barrier 113 ± 3 kJ/mol, ΔE 38 ± 3 kJ/mol  ([1,3] hydrogen shift)
* CSC(=O)C(N)(N)S.F.[C-]#[O+], barrier 149 ± 3 kJ/mol, ΔE 32 ± 3 kJ/mol
* CS[C@@]1(O)C(N)(N)S[C@]1(O)F, barrier 193 ± 3 kJ/mol, ΔE 52 ± 3 kJ/mol
* CSC(O)(C(=N)N)C(=O)F.S, barrier 244 ± 3 kJ/mol, ΔE 20 ± 3 kJ/mol  (loss of hydrogen sulfide)